Calculated reactions, lowest barriers found (electronic energies, gas phase; products apart; from a machine-learned potential)

{"reactant": "FC12CC=C(C1)NC2", "reactions_kcal_mol": [{"product": "FC12C[C-]3C(C1)[NH+]3C2", "barrier": 23.2, "reaction_energy": -0.2, "error": 0.6, "type": "ring closure (ring of 3)"}, {"product": "N=C1C[C@@]2(F)C[C@@H]1C2", "barrier": 31.9, "reaction_energy": -48.9, "error": 2.1, "type": "[1,3] shift of a group"}]}

* * *

{"reactant": "NC1=CCSN1", "reactions_kcal_mol": [{"product": "N=C(N)C1CS1", "barrier": 46.0, "reaction_energy": -8.3, "error": 2.0, "type": "[1,3] shift of a group"}, {"product": "C=CC1(N)NS1", "barrier": 46.2, "reaction_energy": 19.9, "error": 2.1, "type": "[1,3] shift of a group"}, {"product": "[NH-]C1=CCS[NH2+]1", "barrier": 58.1, "reaction_energy": 39.7, "error": 0.4, "type": "[1,3] hydrogen shift"}, {"product": "[NH3+]C1=CCS[N-]1", "barrier": 60.6, "reaction_energy": 45.0, "error": 0.4, "type": "[1,3] hydrogen shift"}, {"product": "Nc1ccsn1.[H][H]", "barrier": 62.5, "reaction_energy": 1.1, "error": 0.4, "type": "loss of hydrogen"}]}